Isomers by computed energy, kcal/mol (gas phase, electronic energies; best shapes found; from a machine-learned potential, ±0.6 kcal/mol)

isomer,energy
C/C=C(C)/C=N/C,0
C=N/C=C(/C)CC,2
C=C/C(C)=C\NC,5
CC1=CN(C)C1C,19

isomer,energy
C/C(C#N)=C(\C)SN,0
C=C(/C=N/N)C(C)=S,29
CC(=S)C(C)=C=NN,35

isomer,energy
CC(C=O)PCO,0
C/C(=C\O)PCO,5
CC(CO)/P=C/O,6
C[C@H]1[C@@H](O)P1CO,11

isomer,energy
CC(=O)OC(=O)CC(=O)c1ccco1,0
CC(=O)OC(=O)/C=C(\O)c1ccco1,0
CC(=O)OC(=O)CC(=O)C=C=CC=O,29
C=C=CC(=O)C(=O)CC(=O)OC(C)=O,32
CC(=O)OC(=O)/C=C1/OC12CC=CO2,41

isomer,energy
CN1CC(O)(CO)CC1=O,0
CN(C)C(=O)CC(=O)CO,8
CN(C)C(=O)/C=C(/O)CO,17
CN(C)C1(O)CC(=O)CO1,20
CN(C)C(=O)C/C(O)=C\O,20
CN(C)C(=O)CC1(O)CO1,27
CN(C)C1(O)C/C(=C/O)O1,47

isomer,energy
CCN(N)C(=S)S,0
NN1CCC1(S)S,21
N[NH+]1CCC1([S-])S,33